Loss of methylamine, calculated barrier (electronic energies, gas phase; closed-shell steps only; machine-learned potential, ±2 kJ/mol)

(barrier; kJ/mol)
CNC(=O)CN | CN.CN=C=O | 392
N=CCSC(O)CN | CN.N=CCSC=O | 373
CNC(=O)C[Si](C)(C)C | CN.C[Si](C)(C)C=C=O | 304
CNC(=O)Cc1ccncc1 | CN.O=C=Cc1ccncc1 | 323
CNC(=O)CCO | CN.O=C1CCO1 | 241
CCCC(=O)NC | CCC=C=O.CN | 315